Easiest reactions found, calculated (electronic energies, gas phase; reactants and products apart; closed-shell steps only)

{
 "reactant": "S=C=C1C=NC1.[SiH3][C@@]12C[C@@H]1C2",
 "reactions_kj_mol": [
  {
   "product": "S=CC1=CN([SiH2][C@@]23C[C@@H]2C3)C1",
   "barrier": 199,
   "reaction_energy": -205,
   "error": 3,
   "type": "addition"
  },
  {
   "product": "S=C=C1CN[C@H]1[SiH2][C@@]12C[C@@H]1C2",
   "barrier": 200,
   "reaction_energy": -100,
   "error": 9,
   "type": "addition"
  }
 ]
}
{
 "reactant": "C/N=C1\\CC1N.NCPN",
 "reactions_kj_mol": [
  {
   "product": "CN([C@H]1C[C@H]1N)P(N)CN",
   "barrier": 259,
   "reaction_energy": -168,
   "error": 3,
   "type": "addition"
  }
 ]
}
{
 "reactant": "C/C=C(\\N)O[C@]1(Cl)C[C@H]1Cl",
 "reactions_kj_mol": [
  {
   "product": "CCC(N)=O.ClC1=CC1Cl",
   "barrier": 204,
   "reaction_energy": 47,
   "error": 3
  },
  {
   "product": "CCC(N)=O.ClC1=C(Cl)C1",
   "barrier": 221,
   "reaction_energy": 71,
   "error": 3
  }
 ]
}
{
 "reactant": "C[SiH]1C=COC1",
 "reactions_kj_mol": [
  {
   "product": "C[Si@H]1C[C@H]1C=O",
   "barrier": 245,
   "reaction_energy": 39,
   "error": 9,
   "type": "[1,3] shift of a group"
  },
  {
   "product": "C[Si](C)=CC=O",
   "barrier": 287,
   "reaction_energy": 30,
   "error": 2
  },
  {
   "product": "C#C[SiH](C)CO",
   "barrier": 338,
   "reaction_energy": 89,
   "error": 2
  }
 ]
}
{
 "reactant": "C=C=C(CO)/C(=C/CF)SC",
 "reactions_kj_mol": [
  {
   "product": "C=O.CC#C/C(=C/CF)SC",
   "barrier": 181,
   "reaction_energy": 70,
   "error": 3,
   "type": "loss of formaldehyde"
  },
  {
   "product": "CSC1(/C=C/F)C(C)=C1CO",
   "barrier": 250,
   "reaction_energy": 59,
   "error": 3
  },
  {
   "product": "C#CC(=C)/C(=C/CF)SC.O",
   "barrier": 277,
   "reaction_energy": 45,
   "error": 3,
   "type": "loss of water"
  },
  {
   "product": "C.C=C=C(CO)C(=S)/C=C/F",
   "barrier": 289,
   "reaction_energy": 41,
   "error": 3,
   "type": "loss of methane"
  }
 ]
}
{
 "reactant": "C1S[C@H]2CO[C@@H]12",
 "reactions_kj_mol": [
  {
   "product": "C=CSCC=O",
   "barrier": 235,
   "reaction_energy": -76,
   "error": 2
  },
  {
   "product": "C=COCC=S",
   "barrier": 235,
   "reaction_energy": -7,
   "error": 9
  },
  {
   "product": "C1=CSC1.C=O",
   "barrier": 274,
   "reaction_energy": 51,
   "error": 9,
   "type": "retro-[2+2] cycloaddition"
  },
  {
   "product": "OCC1C=CS1",
   "barrier": 281,
   "reaction_energy": -39,
   "error": 2
  }
 ]
}
{
 "reactant": "CC1(BS)CCOC1",
 "reactions_kj_mol": [
  {
   "product": "C=C(C)CCOBS",
   "barrier": 147,
   "reaction_energy": -96,
   "error": 3
  },
  {
   "product": "C=CC(C)(BS)CO",
   "barrier": 351,
   "reaction_energy": 39,
   "error": 2
  },
  {
   "product": "C=C1CCOC1BS.[H][H]",
   "barrier": 428,
   "reaction_energy": 151,
   "error": 9,
   "type": "loss of hydrogen"
  }
 ]
}
{
 "reactant": "C#C[C@H]([C@@H](C)N)[Si@@H](C)CF",
 "reactions_kj_mol": [
  {
   "product": "C=C=C[SiH](C)CF.C=CN",
   "barrier": 221,
   "reaction_energy": 77,
   "error": 3
  },
  {
   "product": "C#C[C@H]([C@@H](C)N)[Si](C)(C)F",
   "barrier": 222,
   "reaction_energy": -268,
   "error": 3
  },
  {
   "product": "C=C=CC(C)N.C=[SiH]CF",
   "barrier": 267,
   "reaction_energy": 230,
   "error": 3
  },
  {
   "product": "C#C[C@H]([C@@H](C)N)[Si](=C)C.F",
   "barrier": 316,
   "reaction_energy": 106,
   "error": 3,
   "type": "loss of hydrogen fluoride"
  }
 ]
}